Computed reactions, easiest found (electronic energies, gas phase; reactants and products apart; ±0.6 kcal/mol)

Reactant: CC=C=C(F)S
Product: C/C=C\C(F)=S
Barrier: 42 kcal/mol
Reaction energy: -26 kcal/mol

Reactant: CC=C=C(F)S
Product: CC(S)C#CF
Barrier: 62 kcal/mol
Reaction energy: 16 kcal/mol

Reactant: CC=C=C(F)S
Product: C=CC#CF.S
Barrier: 65 kcal/mol
Reaction energy: 34 kcal/mol

Reactant: CC=C=C(F)S
Product: C=C/C=C(/F)S
Barrier: 69 kcal/mol
Reaction energy: -17 kcal/mol

---

Reactant: C=CO.O=C(F)CCO
Product: O=CCC(O)(F)CCO
Barrier: 23 kcal/mol
Reaction energy: -15 kcal/mol

Reactant: C=CO.O=C(F)CCO
Product: CC(O)OCCC(=O)F
Barrier: 46 kcal/mol
Reaction energy: -22 kcal/mol

Reactant: C=CO.O=C(F)CCO
Product: O=C(CCO)C(O)CF
Barrier: 61 kcal/mol
Reaction energy: -8 kcal/mol

---

Reactant: CC(O)/C=N/N.C[C@]12C=C[C@H]1N2
Product: C[C@@H](O)[C@H](N=N)[C@H]1C[C@H]2N[C@]21C
Barrier: 22 kcal/mol
Reaction energy: -37 kcal/mol

---

Reactant: CNn1nc(F)oo[pH]1
Product: CNN1N=C(F)O[PH]1=O
Barrier: 10 kcal/mol
Reaction energy: -99 kcal/mol

Reactant: CNn1nc(F)oo[pH]1
Product: C=N.FC1N=NPOO1
Barrier: 66 kcal/mol
Reaction energy: 12 kcal/mol